Computed reactions, easiest found (electronic energies, gas phase; products apart; closed-shell steps only)

From CCCC(=S)/C(CO)=C(\C)Br
1. CCCC(=S)[C@]1([C@H](C)Br)CO1; ΔE = 0.38 ± 0.03 eV; Ea = 3.37 ± 0.03 eV
2. C[C@H]1CC(=S)[C@H](CO)[C@@]1(C)Br; ΔE = -0.89 ± 0.03 eV; Ea = 3.50 ± 0.04 eV
3. C=O.CCCC(=S)/C=C(\C)Br; ΔE = 0.82 ± 0.03 eV; Ea = 3.93 ± 0.03 eV

From C=C(CS)[C@H](S)[C@H](C)N
1. C/C(=C/S)CS.CC=N; ΔE = 0.63 ± 0.03 eV; Ea = 2.02 ± 0.03 eV
2. C[C@H](N)[C@H]1S[C@]1(C)CS; ΔE = -0.41 ± 0.03 eV; Ea = 2.05 ± 0.03 eV
3. C[C@H](N)[C@@H](S)[C@@]1(C)CS1; ΔE = -0.31 ± 0.03 eV; Ea = 2.18 ± 0.03 eV
4. C[C@H](N)[C@H]1S[C@@]1(C)CS; ΔE = -0.39 ± 0.03 eV; Ea = 2.31 ± 0.03 eV
5. C/C(=C\S)CS.C=CN; ΔE = 0.76 ± 0.03 eV; Ea = 2.48 ± 0.03 eV
6. C=C(CS)/C(S)=C\C.N; ΔE = 0.53 ± 0.03 eV; Ea = 2.76 ± 0.03 eV

From C=CC[SiH](C#N)C(=C)O
1. C[C@H]1CC(=O)[Si@H](C#N)C1; ΔE = -0.83 ± 0.03 eV; Ea = 1.86 ± 0.03 eV
2. C[C@H]1CC(=O)[Si@@H](C#N)C1; ΔE = -0.81 ± 0.03 eV; Ea = 1.91 ± 0.03 eV
3. N#C[SiH]1CCCCC1=O; ΔE = -0.96 ± 0.03 eV; Ea = 1.91 ± 0.03 eV
4. C=CC[SiH](C#N)C(C)=O; ΔE = -0.25 ± 0.03 eV; Ea = 2.72 ± 0.03 eV
5. C=CC[SiH]1C(=C)OC1=N; ΔE = 1.13 ± 0.03 eV; Ea = 2.86 ± 0.03 eV
6. [C-]#[N+]C/C=C\[SiH2]C(=C)O; ΔE = 1.68 ± 0.03 eV; Ea = 4.33 ± 0.03 eV

From CC(C)OC1=CCC1
1. C=CC(=C)OC(C)C; ΔE = -0.35 ± 0.01 eV; Ea = 1.60 ± 0.02 eV
2. C=CC.O=C1CCC1; ΔE = 0.24 ± 0.01 eV; Ea = 2.02 ± 0.02 eV
3. C=CC.OC1=CCC1; ΔE = 0.87 ± 0.01 eV; Ea = 2.93 ± 0.01 eV

From CC(O)C#CCNO
1. CC(O)C#CC=N.O; ΔE = -1.13 ± 0.02 eV; Ea = 2.66 ± 0.02 eV
2. C=CC#CCNO.O; ΔE = 0.49 ± 0.02 eV; Ea = 3.04 ± 0.02 eV
3. C#CCNO.CC=O; ΔE = 0.66 ± 0.02 eV; Ea = 3.41 ± 0.02 eV
4. CC1O/C1=C/CNO; ΔE = 0.13 ± 0.02 eV; Ea = 3.44 ± 0.02 eV
5. CC(O)/C=C1\CNO1; ΔE = -0.28 ± 0.02 eV; Ea = 3.52 ± 0.03 eV

From C[C@]12CCN1C[C@H]2Br
1. C=NCC(Br)C(=C)C; ΔE = -0.60 ± 0.03 eV; Ea = 1.69 ± 0.09 eV
2. C[C@@H](Br)[C@@]1(C)CC=N1; ΔE = -0.70 ± 0.02 eV; Ea = 2.47 ± 0.09 eV
3. C=C1CCNCC1Br; ΔE = -1.34 ± 0.02 eV; Ea = 2.87 ± 0.03 eV